Calculated reactions, lowest barriers found (gas phase, no zero-point energy; relative to separate molecules; from a machine-learned potential, ±3 kJ/mol)

product, barrier, reaction energy (kJ/mol)

From C=CC(=C)C.CS(=O)CC#N
C=C=C(C)CC(=N)CS(C)=O	197	+7  (addition)
C=C(C)CCO[S+](C)[CH-]C#N	227	+24  (addition)
C=CC(C)CO[S+](C)[CH-]C#N	252	+33  (addition)
From C=CC(=C)C.CC(=O)CCC#N
C=CC(C)COC(=C)CCC#N	202	+6  (addition)
From C=CC(=C)C.N#CCC=O
C=CC(=C)CC(O)CC#N	107	-70  (addition)
CC1=CCC(CC=O)=NC1	128	-107  ([4+2] cycloaddition)
C=CC(C)(C)N=C=CC=O	142	-4  (addition)
C=C(C)C(C)N=C=CC=O	146	-6  (addition)
C=C(C)CCO/C=C/C#N	163	-43  (addition)
C=CC(C)CN=C=CC=O	183	+10  (addition)